Isomers by computed energy, kJ/mol (electronic energies, gas phase; best shapes found; ±3 kJ/mol)

isomer,energy
C/C1=C\N[SiH2]COCN1C,0
CN1COC[SiH2]C1(C)C=N,2
C=C(C=N)[SiH2]COCNC,30